Calculated barriers (gas phase, no zero-point energy; relative to separate molecules; closed-shell steps only; from a machine-learned potential)

reactant: C/N=C(\S)Cl.C=COC=C
product: C=COC(C)N(C)C(=S)Cl
barrier: 76 ± 3 kJ/mol

reactant: C/N=C(\S)Cl.C=COC=C
product: C=COC(C)S/C(Cl)=N\C
barrier: 120 ± 3 kJ/mol

reactant: C/N=C(\S)Cl.C=COC=C
product: C=COCCC(S)(Cl)N=C
barrier: 155 ± 3 kJ/mol

reactant: C/N=C(\S)Cl.C=COC=C
product: C=COCCN(C)C(=S)Cl
barrier: 160 ± 3 kJ/mol

reactant: C/N=C(\S)Cl.C=COC=C
product: C=CO[C@H](C)[C@@](S)(Cl)N=C
barrier: 160 ± 3 kJ/mol

* * *

reactant: CC(CF)CC(=N)N
product: C=C(N)N.C=CCF
barrier: 271 ± 2 kJ/mol

reactant: CC(CF)CC(=N)N
product: CC(CF)CC#N.N
barrier: 277 ± 2 kJ/mol

reactant: CC(CF)CC(=N)N
product: CC(C=C(N)N)CF
barrier: 281 ± 2 kJ/mol

reactant: CC(CF)CC(=N)N
product: CC(/C=C(\[NH-])[NH3+])CF
barrier: 310 ± 2 kJ/mol

reactant: CC(CF)CC(=N)N
product: CCC(F)CC(=N)N
barrier: 375 ± 2 kJ/mol

reactant: CC(CF)CC(=N)N
product: CC(C)CF.N=C=N
barrier: 415 ± 2 kJ/mol

* * *

reactant: C[C@]1(N)CO[C@H]1CF
product: C=C(C)N.O=CCF
barrier: 257 ± 9 kJ/mol

reactant: C[C@]1(N)CO[C@H]1CF
product: C/C(N)=C/CF.C=O
barrier: 294 ± 9 kJ/mol

reactant: C[C@]1(N)CO[C@H]1CF
product: CC(N)(/C=C/F)CO
barrier: 295 ± 2 kJ/mol

reactant: C[C@]1(N)CO[C@H]1CF
product: C=C1OCC1(C)N.F
barrier: 296 ± 2 kJ/mol

reactant: C[C@]1(N)CO[C@H]1CF
product: C[C@]1([NH3+])[CH-]O[C@H]1CF
barrier: 319 ± 2 kJ/mol

reactant: C[C@]1(N)CO[C@H]1CF
product: C[C@]1(N)CO[C@H](F)C1
barrier: 379 ± 2 kJ/mol

reactant: C[C@]1(N)CO[C@H]1CF
product: CC(=N)COCCF
barrier: 384 ± 2 kJ/mol